Calculated reactions, lowest barriers found (gas phase, electronic energies; products apart; closed-shell steps only)

Start: C#CC(=N)OC

| product | reaction energy (kcal/mol) | barrier (kcal/mol) | kind |
|---|---|---|---|
| C#CC(=O)NC | -16.2 ± 0.4 | 57.1 ± 0.4 | [1,3] shift of a group |
| C=C=C=N.C=O | 30.5 ± 0.4 | 61.9 ± 0.5 | loss of formaldehyde |
| C#CC#N.CO | 13.0 ± 0.5 | 66.0 ± 0.4 | loss of methanol |
| C=C1N=C1OC | 19.3 ± 0.4 | 91.9 ± 0.5 |  |
| C#C.COC#N | 27.7 ± 0.4 | 104.9 ± 0.4 | loss of acetylene |


Start: C=NN(CC)C(C)/C(Cl)=C/C

| product | reaction energy (kcal/mol) | barrier (kcal/mol) | kind |
|---|---|---|---|
| C/C=C(\Cl)C(C)C/N=N\CC | 0.8 ± 0.8 | 47.7 ± 0.8 | [3,3] sigmatropic shift |
| C/C=C(/Cl)CC.C=N/N=C/C | 9.9 ± 0.8 | 52.2 ± 0.8 |  |


Start: C=C[C@H](O)CC[C@](C)(O)C=C

| product | reaction energy (kcal/mol) | barrier (kcal/mol) | kind |
|---|---|---|---|
| C/C=C/O.C=CC(C)(O)C=C | 23.1 ± 0.4 | 59.3 ± 0.4 |  |
| C=C.C=CC(C)(O)CCC=O | 15.7 ± 0.4 | 80.1 ± 2.0 | loss of ethylene |
| C=C.C=CC(O)CCC(C)=O | 11.3 ± 0.4 | 87.9 ± 0.5 | loss of ethylene |